Computed barriers and reaction energies (electronic energies, gas phase; relative to separate molecules; from a machine-learned potential, ±3 kJ/mol)

C1PC(=[CH2:1])[NH:2]1.CC[C:3]1=[CH:4]C1O → CC[C@:3]1([CH2:1]C2=[N:2]CP2)[C@H](O)[CH2:4]1 (addition): broken N2–H5; formed C1–C3, H5–C4; ΔE = -202 kJ/mol, barrier 88 kJ/mol

C1N[C:2](=[CH2:1])P1.C[CH2:3]C1=[CH:4]C1O → C/[CH:3]=C1/[C@H](O)[C@H:4]1[C@@:2]1([CH3:1])NCP1 (addition): broken C3–H5; formed C1–H5, C2–C4; ΔE = -127 kJ/mol, barrier 157 kJ/mol